Calculated reaction energies (gas phase, electronic energies; relative to separate molecules; from a machine-learned potential, ±0.8 kcal/mol)

CC(=O)C1=CC(=O)NC1=O.Cl
→ C/C(O)=C1\C(=O)NC(=O)C1Cl: ΔE -13.1 kcal/mol  (addition)
→ CC(=O)C1=CC(=O)NC1(O)Cl: ΔE -0.1 kcal/mol  (addition)
→ CC(O)(Cl)C1=CC(=O)NC1=O: ΔE -10.2 kcal/mol  (addition)
→ CC(=O)/C(=C/C(=O)Cl)C(N)=O: ΔE 3.6 kcal/mol
→ CC(=O)C1(Cl)CC(=O)NC1=O: ΔE -15.7 kcal/mol  (addition)